Isomers, calculated energies in kcal/mol (gas phase, electronic energies; best shapes found; ±0.6 kcal/mol)

isomer,energy
CC(C)(/C=C\C=S)CO,0.0
CC1(C)COC1/C=C\S,8.5
CC(C)(C=C=CS)CO,11.9
CC(C)(CO)CC1=CS1,26.7

isomer,energy
CCC1=NCCCP1,0.0
C=N/C(CC)=P\CC,19.6
CC[C]N1CCCP1,36.9